Calculated reaction energies (gas phase, no zero-point energy; reactants and products apart; closed-shell steps only; from a machine-learned potential)

{"reactant": "C=CC1(O)C(=C)N1C", "reactions_kcal_mol": [{"product": "C=NC(=C)/C(O)=C\\C", "reaction_energy": -25.1, "error": 0.6}, {"product": "C=[C-]/[N+](C)=C(/O)C=C", "reaction_energy": 23.9, "error": 0.6, "type": "ring opening"}, {"product": "C=CC(=O)N(C)C=C", "reaction_energy": -42.8, "error": 0.6}, {"product": "C=NC(=C)/C(O)=C/C", "reaction_energy": -26.9, "error": 0.6}]}

---

{"reactant": "CC(=O)/N=C/N.O=C1NOC2=C1C2", "reactions_kcal_mol": [{"product": "CC1=N[C@H](N)[C@]23C[C@@]2(O1)C(=O)NO3", "reaction_energy": -62.1, "error": 0.9, "type": "[4+2] cycloaddition"}]}

---

{"reactant": "C=NC(=O)CN.O=C1NN2N=C1O2", "reactions_kcal_mol": [{"product": "C=NC(O)(CN)O/C(C#N)=N/N=O", "reaction_energy": -114.1, "error": 2.2}]}

---

{"reactant": "C=CN1NN1.CCPC(O)O", "reactions_kcal_mol": [{"product": "CCP[C@H](O)C[C@@H](O)N1NN1", "reaction_energy": -25.5, "error": 0.8}]}

---

{"reactant": "CC(C#N)N[N+]1(S)[BH2-]S1", "reactions_kcal_mol": [{"product": "CC(C#N)N[N+](=S)[BH2-]S", "reaction_energy": -20.2, "error": 0.7}, {"product": "CC1N[N+]2([BH2-]S2)SC1=N", "reaction_energy": -11.2, "error": 0.6}]}

---

{"reactant": "C=C(C)C(=O)N=C(C)C", "reactions_kcal_mol": [{"product": "C=C(C)/N=C(\\O)C(=C)C", "reaction_energy": 8.2, "error": 0.6, "type": "[1,5] hydrogen shift"}, {"product": "C=C(C)N1C(=O)C1(C)C", "reaction_energy": 26.5, "error": 0.6}, {"product": "C#CC.CC(C)N=C=O", "reaction_energy": 30.2, "error": 0.6}, {"product": "C=C(C)NC(=O)C(=C)C", "reaction_energy": -1.2, "error": 0.6, "type": "[1,3] hydrogen shift"}]}